Calculated reactions, lowest barriers found (gas phase, no zero-point energy; relative to separate molecules)

{"reactant": "CS.CSC1=CC(=O)NC1=O", "reactions_kcal_mol": [{"product": "CSC1=CC(O)(SC)NC1=O", "barrier": 36.8, "reaction_energy": 2.4, "error": 0.8, "type": "addition"}, {"product": "CSC1(SC)CC(=O)NC1=O", "barrier": 41.7, "reaction_energy": -20.3, "error": 0.8, "type": "addition"}]}


{"reactant": "CS.O=C1C=C(F)C(=O)N1", "reactions_kcal_mol": [{"product": "CSC1(O)C=C(F)C(=O)N1", "barrier": 36.6, "reaction_energy": -0.8, "error": 0.7, "type": "addition"}, {"product": "CSC1(F)CC(=O)NC1=O", "barrier": 43.4, "reaction_energy": -27.2, "error": 0.7, "type": "addition"}, {"product": "CSC(=O)/C=C(/F)C(N)=O", "barrier": 45.7, "reaction_energy": -7.8, "error": 0.7}, {"product": "CS[C@@H]1C(=O)NC(=O)[C@H]1F", "barrier": 72.4, "reaction_energy": -22.1, "error": 0.7, "type": "addition"}]}


{"reactant": "CO.CS(=O)(=O)C1=CC(=O)NC1=O", "reactions_kcal_mol": [{"product": "COC1C(=O)NC(=O)C1=S(C)(=O)O", "barrier": 16.8, "reaction_energy": 10.0, "error": 0.9, "type": "addition"}, {"product": "CS(=O)(O)=C1C(=O)NC(=O)C1CO", "barrier": 55.1, "reaction_energy": -4.9, "error": 0.9, "type": "addition"}]}


{"reactant": "CO.O=C1C=CC(=O)N1", "reactions_kcal_mol": [{"product": "COC1(O)C=CC(=O)N1", "barrier": 39.4, "reaction_energy": -1.0, "error": 0.6, "type": "addition"}]}


{"reactant": "CN=[N+]=[N-].O=CC1=CC(=O)NC1=O", "reactions_kcal_mol": [{"product": "CN1N=N[C@@]2(C=O)C(=O)NC(=O)[C@@H]12", "barrier": 13.7, "reaction_energy": -25.5, "error": 0.9, "type": "[3+2] cycloaddition"}, {"product": "CN1N=NOC1C1=CC(=O)NC1=O", "barrier": 17.8, "reaction_energy": 1.4, "error": 0.9, "type": "[3+2] cycloaddition"}, {"product": "CN1N=NC2(NC(=O)C=C2C=O)O1", "barrier": 41.5, "reaction_energy": 23.9, "error": 0.9, "type": "[3+2] cycloaddition"}, {"product": "C[C@@]1(C=O)C(=O)NC(=O)[C@H]1N=[N+]=[N-]", "barrier": 63.1, "reaction_energy": -25.8, "error": 0.9}, {"product": "C/N=N/n1[nH]c(=O)c(C=O)cc1=O", "barrier": 65.9, "reaction_energy": 13.5, "error": 0.9}]}


{"reactant": "CN=[N+]=[N-].Cc1ccc(C2=CC(=O)NC2=O)cc1", "reactions_kcal_mol": [{"product": "Cc1ccc([C@@]23N=NN(C)[C@@H]2C(=O)NC3=O)cc1", "barrier": 14.8, "reaction_energy": -20.9, "error": 1.3, "type": "[3+2] cycloaddition"}, {"product": "CC1=CC=C(C2=CC(=O)NC2=O)[C@@H]2[C@H]1N=NN2C", "barrier": 30.1, "reaction_energy": 1.3, "error": 1.3, "type": "[3+2] cycloaddition"}]}